Computed barriers for different R in [R]CSSC (gas phase, electronic energies; products apart; closed-shell steps only; lowest routes found; machine-learned potential)

R = 4-chlorophenyl: CSSCc1ccc(Cl)cc1 → C=S.SCc1ccc(Cl)cc1

barrier, reaction energy (kcal/mol)
- trifluoromethyl  68.1 ± 2.1  32.1 ± 0.6
- 2-hydroxyethyl  70.2 ± 0.5  33.8 ± 0.5
- trimethylsilyl  70.2 ± 0.6  33.4 ± 0.6
- hydroxy  70.6 ± 0.3  32.6 ± 0.3
- tert-butyl  70.6 ± 0.6  32.2 ± 0.6
- ethyl  71.0 ± 0.4  32.9 ± 0.4
- H  71.0 ± 0.3  32.5 ± 0.3
- methyl  71.1 ± 0.4  32.9 ± 0.4
- isopropyl  71.1 ± 0.5  33.0 ± 0.5
- benzyl  71.2 ± 0.8  32.6 ± 0.8
- allyl  71.3 ± 0.5  32.5 ± 0.5
- 2-oxopropyl  71.3 ± 0.6  32.3 ± 0.6
- dimethylphosphino  71.3 ± 0.5  32.5 ± 0.5
- dimethylamino  71.4 ± 0.5  32.3 ± 0.5
- 4-chlorophenyl  71.5 ± 0.8  33.2 ± 0.8
- methoxycarbonyl  71.7 ± 0.6  32.6 ± 0.6
- carboxymethyl  71.8 ± 0.6  32.2 ± 0.6
- isopropenyl  71.8 ± 0.5  32.8 ± 0.5
- fluoromethyl  71.8 ± 0.4  32.0 ± 0.4
- carbamoyl  71.9 ± 0.5  32.6 ± 0.5
- amino  72.0 ± 0.4  33.8 ± 0.3
- methoxymethyl  72.1 ± 0.5  31.6 ± 0.5
- acetamido  72.2 ± 0.6  32.3 ± 0.6
- propynyl  72.3 ± 0.5  33.5 ± 0.5
- propargyl  72.3 ± 0.5  32.7 ± 0.5
- ethynyl  72.3 ± 0.4  33.3 ± 0.4
- carboxy  72.5 ± 0.5  32.7 ± 0.5
- aminomethyl  72.5 ± 0.4  32.9 ± 0.4
- difluoromethyl  72.6 ± 0.5  31.6 ± 0.5
- methylthio  72.6 ± 0.4  33.5 ± 0.4
- 4-aminophenyl  72.9 ± 0.8  35.0 ± 0.8
- acetyl  72.9 ± 0.5  32.6 ± 0.5
- chloromethyl  72.9 ± 0.4  33.0 ± 0.4
- phenoxy  73.0 ± 0.8  32.3 ± 0.8
- phenyl  73.0 ± 0.7  34.8 ± 0.7
- cyanomethyl  73.1 ± 0.5  32.9 ± 0.5
- 4-fluorophenyl  73.1 ± 0.8  34.8 ± 0.8
- 4-pyridyl  73.2 ± 0.7  34.6 ± 0.7
- 2-furyl  73.4 ± 0.7  34.6 ± 0.6
- formyl  73.5 ± 0.4  32.6 ± 0.4
- chloro  73.6 ± 0.4  33.4 ± 0.4
- 4-cyanophenyl  73.7 ± 0.8  34.7 ± 0.8
- methoxy  73.9 ± 0.4  32.9 ± 0.4
- trifluoromethoxy  74.0 ± 0.7  32.8 ± 0.7
- bromo  74.3 ± 0.3  33.5 ± 0.4
- fluoro  74.4 ± 0.4  32.8 ± 0.3
- cyano  74.7 ± 0.4  34.1 ± 0.4
- nitro  74.7 ± 0.5  33.0 ± 0.5
- acetoxy  74.9 ± 0.6  31.6 ± 0.6
- dihydroxyboryl  75.9 ± 0.5  32.8 ± 0.5